Isomers, calculated energies in kcal/mol (electronic energies, gas phase; best shapes found; ±0.3 kcal/mol)

isomer,energy
C=CCC(C)([O-])OC,0.0
[CH2-]/C=C/C(C)(O)OC,17.4
C=[C-]CC(C)(O)OC,27.3
COC1(C)C[CH-]CO1,30.5
C=CCC([CH2-])(O)OC,34.2